Calculated relative energies of isomers, kcal/mol (gas phase, electronic energies; best shapes found; ±0.8 kcal/mol)

isomer,energy
CC(C)=C=CC(=O)C1(C)CS1,0.0
CC(C)=C=CC(=O)/C(C)=C\S,1.6
C=C(CS)C(=O)C=C=C(C)C,4.9